Lowest calculated barriers found (gas phase, electronic energies; products apart, ions in contact; closed-shell steps only; machine-learned potential)

O=CC(CF)C(=O)O

| product | reaction energy (eV) | barrier (eV) |
|---|---|---|
| O/C=C/CF.O=C=O | -0.03 ± 0.02 | 1.16 ± 0.02 |
| C=CC(=O)O.O=CF | 0.27 ± 0.02 | 2.37 ± 0.02 |
| C=C(C=O)C(=O)O.F | 0.26 ± 0.02 | 2.49 ± 0.02 |
| O=C(O)/C(=C/O)CF | -0.06 ± 0.02 | 2.63 ± 0.02 |
| O=CC(CF)=C(O)O | 0.09 ± 0.02 | 2.80 ± 0.02 |

* * *

CC(C)(C)CCC=O

| product | reaction energy (eV) | barrier (eV) |
|---|---|---|
| CC(C)(C)C/C=C/O | 0.31 ± 0.01 | 2.99 ± 0.01 |
| C=CC(C)(C)C.C=O | 1.33 ± 0.01 | 3.33 ± 0.02 |
| CC1(C)CCC(O)C1 | -0.25 ± 0.01 | 3.35 ± 0.01 |
| CCC(C)(C)CC=O | 0.03 ± 0.01 | 4.21 ± 0.01 |

* * *

NCCC(C=O)c1ccc(N)cc1

| product | reaction energy (eV) | barrier (eV) |
|---|---|---|
| NC1=C[C@@H]2NCC[C@H](C=O)[C@H]2C=C1 | 0.82 ± 0.04 | 3.31 ± 0.04 |
| N=C1C=CC(C(C=O)CCN)=CC1 | 1.20 ± 0.04 | 3.59 ± 0.04 |
| C=N.CC(C=O)c1ccc(N)cc1 | 0.91 ± 0.04 | 4.55 ± 0.04 |

* * *

CSC(C=O)C[N+](=O)[O-]

| product | reaction energy (eV) | barrier (eV) |
|---|---|---|
| C=C(C=O)SC.O=NO | 0.61 ± 0.03 | 1.87 ± 0.03 |
| CS(=O)C(C=O)CN=O | 0.62 ± 0.03 | 2.44 ± 0.03 |
| C=CSC.O=CON=O | 0.64 ± 0.03 | 2.63 ± 0.03 |
| CSC(C=O)/C=[N+](\[O-])O | 0.58 ± 0.03 | 2.85 ± 0.03 |
| CSC(C=O)CON=O | 0.09 ± 0.03 | 2.93 ± 0.03 |
| C=CC=O.C[S-].O=[N+]=O | 2.91 ± 0.09 | 2.99 ± 0.09 |
| CSC(C=O)/C=[N+](/[O-])O | 0.68 ± 0.03 | 3.05 ± 0.03 |
| CO[N+](=O)CC([S-])C=O | 2.12 ± 0.09 | 3.55 ± 0.04 |